Calculated reactions, lowest barriers found (gas phase, no zero-point energy; relative to separate molecules; products apart, ions in contact; closed-shell steps only; machine-learned potential)

C[C@@H](CC=S)[C@H]1CO1
→ C[C@H]1C[C@H]2O[C@@H]1CS2: Ea = 172 ± 2 kJ/mol, reaction energy -158 ± 2 kJ/mol
→ CC(=O)C(C)CC=S: Ea = 257 ± 9 kJ/mol, reaction energy -126 ± 2 kJ/mol
→ C/C(=C\CO)CC=S: Ea = 267 ± 2 kJ/mol, reaction energy -44 ± 2 kJ/mol
→ C[C@H]1[C@H](C=S)[C@@H]1CO: Ea = 288 ± 2 kJ/mol, reaction energy -34 ± 2 kJ/mol

* * *

CC1CN=NS1
→ CC1CS1.N#N: Ea = 131 ± 9 kJ/mol, reaction energy -150 ± 2 kJ/mol
→ C=CC.N#[N+][S-]: Ea = 136 ± 2 kJ/mol, reaction energy +29 ± 2 kJ/mol
→ C=CC/N=N\S: Ea = 315 ± 2 kJ/mol, reaction energy +119 ± 2 kJ/mol
→ C1CN=NSC1: Ea = 400 ± 2 kJ/mol, reaction energy +37 ± 2 kJ/mol

* * *

CC(=C=O)PO.CC/C=C/CCl
→ CCCC(CCl)C(=O)/C(C)=P/O: Ea = 142 ± 4 kJ/mol, reaction energy -121 ± 4 kJ/mol
→ CCC(CCCl)C(=O)/C(C)=P/O: Ea = 148 ± 4 kJ/mol, reaction energy -127 ± 4 kJ/mol
→ C=C(PO)C(=O)C(CC)CCCl: Ea = 167 ± 4 kJ/mol, reaction energy -111 ± 4 kJ/mol

* * *

CCC(=C=C(F)Cl)CF
→ C=C.FCC#CC(F)Cl: Ea = 240 ± 3 kJ/mol, reaction energy +122 ± 3 kJ/mol
→ CC/C(C#CF)=C\F.Cl: Ea = 251 ± 3 kJ/mol, reaction energy +113 ± 3 kJ/mol
→ C/C=C(/C#CF)CF.Cl: Ea = 254 ± 3 kJ/mol, reaction energy +121 ± 3 kJ/mol
→ CCC(Cl)(C#CF)CF: Ea = 255 ± 3 kJ/mol, reaction energy +56 ± 3 kJ/mol
→ C=C(CC)/C(F)=C(/F)Cl: Ea = 281 ± 3 kJ/mol, reaction energy -51 ± 3 kJ/mol
→ CC/C(C#CCl)=C\F.F: Ea = 292 ± 3 kJ/mol, reaction energy +48 ± 3 kJ/mol
→ C/C=C(\C#CCl)CF.F: Ea = 298 ± 3 kJ/mol, reaction energy +44 ± 3 kJ/mol
→ C/C=C(/C#CCl)CF.F: Ea = 299 ± 3 kJ/mol, reaction energy +56 ± 3 kJ/mol

* * *

C#CC1=CC([O-])(F)C=CC1=O
→ C#CC1=C([O-])C=CC(=O)C1F: Ea = 21 ± 3 kJ/mol, reaction energy -12 ± 3 kJ/mol
→ C#CC1=CC(=O)C(F)C=C1[O-]: Ea = 32 ± 3 kJ/mol, reaction energy +18 ± 3 kJ/mol
→ C#CC1=CC(=O)C=CC1([O-])F: Ea = 58 ± 3 kJ/mol, reaction energy +1 ± 3 kJ/mol

* * *

CC[C@@H](C)[C@H](N)Br
→ CCC(C)C=[NH2+].[Br-]: Ea = 81 ± 2 kJ/mol, reaction energy +47 ± 2 kJ/mol
→ CC[C@H](N)[C@@H](C)Br: Ea = 244 ± 2 kJ/mol, reaction energy +12 ± 2 kJ/mol

* * *

CCC(N)(N)C(C)(C)SN
→ CC(C)SN.CCC(=N)N: Ea = 276 ± 3 kJ/mol, reaction energy +29 ± 3 kJ/mol
→ C=C(C)SN.CC[C-](N)[NH3+]: Ea = 348 ± 3 kJ/mol, reaction energy +346 ± 3 kJ/mol

* * *

[NH2+]=COCC=O
→ NCOCC#[O+]: Ea = 188 ± 2 kJ/mol, reaction energy +135 ± 2 kJ/mol
→ [NH2+]=CO/C=C/O: Ea = 287 ± 2 kJ/mol, reaction energy +44 ± 2 kJ/mol
→ COC=[NH2+].[C-]#[O+]: Ea = 321 ± 2 kJ/mol, reaction energy -22 ± 2 kJ/mol